Calculated reactions, lowest barriers found (gas phase, no zero-point energy; products apart; closed-shell steps only; from a machine-learned potential)

**CC(C)OP(=[NH2+])=C(N)[O-]**
  CC(C)OP(N)C(=N)O   barrier 196 ± 3 kJ/mol; ΔE 55 ± 3 kJ/mol  ([1,3] hydrogen shift)
  C=CC.NC([O-])=P(=[NH2+])O   barrier 266 ± 3 kJ/mol; ΔE 66 ± 3 kJ/mol  (loss of propene)
  C[C@@H]1C[C@@](N)(O)P(N)O1   barrier 316 ± 3 kJ/mol; ΔE 29 ± 3 kJ/mol
  CC1CC([O-])=P(=[NH2+])O1.N   barrier 328 ± 3 kJ/mol; ΔE 75 ± 3 kJ/mol  (loss of ammonia)
  CC1(C)OP(N)C1(N)O   barrier 339 ± 3 kJ/mol; ΔE 75 ± 3 kJ/mol

**C=CC/C(C#N)=C\C**
  C=C[C@@]1(C#N)C[C@H]1C   barrier 172 ± 2 kJ/mol; ΔE 25 ± 2 kJ/mol
  C=CCN=C=C=CC   barrier 256 ± 2 kJ/mol; ΔE 190 ± 2 kJ/mol  ([3,3] sigmatropic shift)
  C/C=C(/C#N)C1CC1   barrier 287 ± 2 kJ/mol; ΔE 23 ± 2 kJ/mol
  C#C.C=C(C#N)CC   barrier 296 ± 2 kJ/mol; ΔE 164 ± 2 kJ/mol  (loss of acetylene)
  C[C@@H]1C[C@@H]2C[C@@]21C#N   barrier 303 ± 9 kJ/mol; ΔE 41 ± 2 kJ/mol
  C=C=C.CC=C=C=N   barrier 387 ± 2 kJ/mol; ΔE 313 ± 2 kJ/mol

**C[Si]1(N)CCCC1**
  C[Si]1([NH3+])[CH-]CCC1   barrier 293 ± 2 kJ/mol; ΔE 254 ± 2 kJ/mol  ([1,3] hydrogen shift)
  CCCC[Si](C)=N   barrier 319 ± 2 kJ/mol; ΔE 170 ± 2 kJ/mol
  C.N=[Si]1CCCC1   barrier 336 ± 2 kJ/mol; ΔE 200 ± 2 kJ/mol  (loss of methane)
  C=[Si](N)CCCC   barrier 357 ± 2 kJ/mol; ΔE 178 ± 2 kJ/mol
  CCC/C=[Si](/C)N   barrier 384 ± 2 kJ/mol; ΔE 177 ± 2 kJ/mol